Calculated reaction energies (gas phase, no zero-point energy; reactants and products apart; from a machine-learned potential, ±0.6 kcal/mol)

ClC1C[SiH2]C1.[SiH3]C1NN1
1. C[C@H](Cl)C[SiH2]N1N[C@H]1[SiH3]; ΔE -36 kcal/mol
2. N=C[SiH3].N[Si@@H]1C[C@H](Cl)C1; ΔE -59 kcal/mol
3. CC(Cl)C[SiH2]C1([SiH3])NN1; ΔE -25 kcal/mol

---

N=CC(O)PC=C=CN
1. N=CC(O)/P=C/C=C/N; ΔE -20 kcal/mol
2. N=CC1OC(CN)=CP1; ΔE -25 kcal/mol
3. N/C=C1\CPC(O)=CN1; ΔE -27 kcal/mol
4. N=C(C=O)PC=C=CN.[H][H]; ΔE +26 kcal/mol

---

C=C1CC(=C)C1.CC(=C=O)N=S
1. C=C1C=C(CSNC(C)=C=O)C1; ΔE -25 kcal/mol
2. C=C1C=C(CS/N=C(\C)C=O)C1; ΔE -42 kcal/mol
3. C=C1CC2(C1)C[N+]([S-])=C(C)C2=O; ΔE -63 kcal/mol